Easiest reactions found, calculated (electronic energies, gas phase; relative to separate molecules; products apart, ions in contact; closed-shell steps only)

Reactions of CC(=O)Nc1cccc(C)c1
→ CC(=O)/N=C1\C=CC=C(C)C1: barrier 338 ± 3 kJ/mol; ΔE = +133 ± 3 kJ/mol

* * *

Reactions of FCC1=CCO1.OCC1(Cl)CO1
→ O=C(CO)C[O+]1CC=C1CF.[Cl-]: barrier 188 ± 4 kJ/mol; ΔE = +22 ± 4 kJ/mol

* * *

Reactions of C=C(C)N(C)CN
→ C=N.CN=C(C)C: barrier 193 ± 2 kJ/mol; ΔE = +70 ± 2 kJ/mol
→ C=C(C)NC.C=N: barrier 253 ± 2 kJ/mol; ΔE = +80 ± 2 kJ/mol
→ C=C([CH2-])[NH+](C)CN: barrier 302 ± 2 kJ/mol; ΔE = +239 ± 2 kJ/mol
→ CC1CNCN1C: barrier 374 ± 2 kJ/mol; ΔE = -21 ± 2 kJ/mol
→ C=NC(=C)C.CN: barrier 381 ± 2 kJ/mol; ΔE = +87 ± 2 kJ/mol

* * *

Reactions of CCCC1(C)CCC1
→ C=C.C=C(C)CCC: barrier 278 ± 8 kJ/mol; ΔE = +89 ± 1 kJ/mol
→ C=C(CCC)CCC: barrier 397 ± 1 kJ/mol; ΔE = -17 ± 1 kJ/mol